Lowest calculated barriers found (electronic energies, gas phase; reactants and products apart; closed-shell steps only; machine-learned potential)

Reactant: ON/C=C1/CCCO1
Product: N=CC1(O)CCCO1
Barrier: 1.60 ± 0.03 eV
Reaction energy: -1.91 ± 0.02 eV

Reactant: ON/C=C1/CCCO1
Product: N=CC1=CCCO1.O
Barrier: 2.30 ± 0.02 eV
Reaction energy: -1.17 ± 0.02 eV

Reactant: ON/C=C1/CCCO1
Product: ONC[C@]12C[C@H]1CO2
Barrier: 4.07 ± 0.09 eV
Reaction energy: +1.43 ± 0.02 eV

* * *

Reactant: NCC#CN(N)C(O)=S
Product: NCC#CN(N)C(=O)S
Barrier: 1.24 ± 0.03 eV
Reaction energy: -0.21 ± 0.03 eV

Reactant: NCC#CN(N)C(O)=S
Product: NC=C=[C-]N([NH3+])C(O)=S
Barrier: 2.22 ± 0.03 eV
Reaction energy: +1.66 ± 0.03 eV

Reactant: NCC#CN(N)C(O)=S
Product: N.NC=C=C=NC(O)=S
Barrier: 2.76 ± 0.03 eV
Reaction energy: -0.65 ± 0.03 eV

Reactant: NCC#CN(N)C(O)=S
Product: NN(/C=C1\CN1)C(O)=S
Barrier: 3.60 ± 0.03 eV
Reaction energy: +0.01 ± 0.03 eV

* * *

Reactant: CC(C)(CO)C1OCO1
Product: C=O.CC(C)(C=O)CO
Barrier: 1.68 ± 0.02 eV
Reaction energy: -0.02 ± 0.02 eV

Reactant: CC(C)(CO)C1OCO1
Product: CC(C)(C=O)C1OCO1.[H][H]
Barrier: 4.00 ± 0.02 eV
Reaction energy: +1.15 ± 0.02 eV

Reactant: CC(C)(CO)C1OCO1
Product: C=O.CC(C)C1OCO1
Barrier: 4.18 ± 0.02 eV
Reaction energy: +0.91 ± 0.02 eV

* * *

Reactant: FP1CC12CO2
Product: C=C1COP1F
Barrier: 1.46 ± 0.02 eV
Reaction energy: -1.64 ± 0.02 eV

Reactant: FP1CC12CO2
Product: O=C1CP(F)C1
Barrier: 1.64 ± 0.09 eV
Reaction energy: -1.86 ± 0.02 eV

Reactant: FP1CC12CO2
Product: C=C1OCP1F
Barrier: 1.96 ± 0.02 eV
Reaction energy: -0.70 ± 0.02 eV

Reactant: FP1CC12CO2
Product: OCC1=P(F)=C1
Barrier: 2.77 ± 0.02 eV
Reaction energy: -0.76 ± 0.02 eV

* * *

Reactant: ClC1=COC[C@H]2C[C@@H]12
Product: C=CC/C=C(/Cl)C=O
Barrier: 1.59 ± 0.02 eV
Reaction energy: -0.06 ± 0.02 eV

Reactant: ClC1=COC[C@H]2C[C@@H]12
Product: ClC1=CC=CCOC1
Barrier: 2.54 ± 0.02 eV
Reaction energy: -0.15 ± 0.02 eV

Reactant: ClC1=COC[C@H]2C[C@@H]12
Product: ClC1=CCC=COC1
Barrier: 2.60 ± 0.03 eV
Reaction energy: -0.10 ± 0.02 eV

Reactant: ClC1=COC[C@H]2C[C@@H]12
Product: O=C/C(Cl)=C\C1CC1
Barrier: 2.62 ± 0.09 eV
Reaction energy: +0.06 ± 0.03 eV

* * *

Reactant: BCC(=O)CF.CCN(N)CCl
Product: BCC(O)(CF)NN(CC)CCl
Barrier: 1.56 ± 0.04 eV
Reaction energy: -0.32 ± 0.04 eV

Reactant: BCC(=O)CF.CCN(N)CCl
Product: BC.CCN(CCl)NC(=O)CF
Barrier: 2.20 ± 0.04 eV
Reaction energy: -0.47 ± 0.04 eV

Reactant: BCC(=O)CF.CCN(N)CCl
Product: BCC(=O)NN(CC)CCl.CF
Barrier: 3.14 ± 0.04 eV
Reaction energy: -0.40 ± 0.04 eV

Reactant: BCC(=O)CF.CCN(N)CCl
Product: BCC(O)(CF)CCN(N)CCl
Barrier: 3.54 ± 0.04 eV
Reaction energy: -0.43 ± 0.04 eV

* * *

Reactant: CC(C)(S)C(C)(Br)CC=O
Product: CC1(C)S[C@H](O)C[C@@]1(C)Br
Barrier: 1.57 ± 0.03 eV
Reaction energy: -0.55 ± 0.03 eV

Reactant: CC(C)(S)C(C)(Br)CC=O
Product: C=C(C)C(C)(Br)CC=O.S
Barrier: 2.71 ± 0.03 eV
Reaction energy: +0.83 ± 0.03 eV

Reactant: CC(C)(S)C(C)(Br)CC=O
Product: C=C(Br)C(C)(C)S.C=CO
Barrier: 2.79 ± 0.03 eV
Reaction energy: +1.41 ± 0.03 eV

Reactant: CC(C)(S)C(C)(Br)CC=O
Product: CC(C)(S)C(C)(Br)/C=C/O
Barrier: 3.02 ± 0.03 eV
Reaction energy: +0.27 ± 0.03 eV

Reactant: CC(C)(S)C(C)(Br)CC=O
Product: CC(C)(Br)C(C)(C)SC=O
Barrier: 3.20 ± 0.03 eV
Reaction energy: -0.29 ± 0.03 eV

Reactant: CC(C)(S)C(C)(Br)CC=O
Product: C[C@]1(S)C[C@@H](O)C[C@]1(C)Br
Barrier: 3.33 ± 0.03 eV
Reaction energy: -0.44 ± 0.03 eV

Reactant: CC(C)(S)C(C)(Br)CC=O
Product: CC(Br)CC=O.CC(C)=S
Barrier: 3.47 ± 0.03 eV
Reaction energy: +0.70 ± 0.03 eV

* * *

Reactant: C=NN(C)C1OCC=C1C=O
Product: C=NN=C.O=CC1=COCC1
Barrier: 2.54 ± 0.03 eV
Reaction energy: +0.57 ± 0.03 eV

Reactant: C=NN(C)C1OCC=C1C=O
Product: C=CC(C=O)C(=O)N(C)N=C
Barrier: 2.78 ± 0.09 eV
Reaction energy: -0.57 ± 0.03 eV

* * *

Reactant: C/C(C=N)=C/F.CC/C=C/N
Product: CC[C@H](C=N)[C@@H](N)/C(C)=C\F
Barrier: 0.98 ± 0.03 eV
Reaction energy: -0.81 ± 0.03 eV

Reactant: C/C(C=N)=C/F.CC/C=C/N
Product: CC[C@H]1[C@H](N)NC=C(C)[C@H]1F
Barrier: 1.07 ± 0.03 eV
Reaction energy: -1.76 ± 0.03 eV

Reactant: C/C(C=N)=C/F.CC/C=C/N
Product: C/C=C\[C@H](N)[C@H](N)/C(C)=C\F
Barrier: 1.47 ± 0.03 eV
Reaction energy: -0.53 ± 0.03 eV

Reactant: C/C(C=N)=C/F.CC/C=C/N
Product: C/C(=C/N)C(F)CC/C=C/N
Barrier: 2.89 ± 0.03 eV
Reaction energy: -0.99 ± 0.03 eV

* * *

Reactant: CCC(=N)N=N.CNC1=CC1=O
Product: CC[C@](N)(N=N)[C@@H]1C(=O)/C1=N\C
Barrier: 1.23 ± 0.04 eV
Reaction energy: -0.24 ± 0.04 eV

* * *

Reactant: CC(C)CC(C)CS
Product: C=C(C)CC(C)C.S
Barrier: 3.17 ± 0.02 eV
Reaction energy: +0.79 ± 0.02 eV

Reactant: CC(C)CC(C)CS
Product: C/C=C\C(C)C.CS
Barrier: 3.91 ± 0.09 eV
Reaction energy: +1.04 ± 0.02 eV

Reactant: CC(C)CC(C)CS
Product: CC(C)CSC(C)C
Barrier: 4.15 ± 0.09 eV
Reaction energy: -0.02 ± 0.02 eV

* * *

Reactant: C1=CN2NN12.OC1=CBCC1
Product: OC1=CB(C2CN3NN23)CC1
Barrier: 0.62 ± 0.03 eV
Reaction energy: -1.97 ± 0.03 eV

Reactant: C1=CN2NN12.OC1=CBCC1
Product: C=C/C(O)=C\BC1CN2NN12
Barrier: 1.20 ± 0.03 eV
Reaction energy: -0.72 ± 0.03 eV

Reactant: C1=CN2NN12.OC1=CBCC1
Product: O=C1CCB[C@H]1[C@@H]1CN2NN12
Barrier: 1.27 ± 0.03 eV
Reaction energy: -1.53 ± 0.03 eV